Isomers, calculated energies in kcal/mol (gas phase, no zero-point energy; best shapes found; from a machine-learned potential, ±0.6 kcal/mol)

| isomer | energy |
|---|---|
| C[C@@H]1N=C[C@@H](O)N1C | 0 |
| C/C=N\C/C(O)=N/C | 7 |
| C=NC1(O)CN1CC | 26 |
| C=CN1CC1(O)NC | 31 |